Dissociation: 6 computed examples (electronic energies, gas phase; products in contact; closed-shell steps only)

reaction energy, barrier in kcal/mol
- CN[C@H](Cl)[C@H](F)NC → CNC(F)/C=[NH+]/C.[Cl-]: +13.9 ± 0.6, 26.2 ± 0.6
- CON1C=NN=CCC1 → C1=NCCC=[N+]=N1.C[O-]: +46.8 ± 2.1, 47.3 ± 2.1
- CCC(N)(Cl)CN → CCC(=[NH2+])CN.[Cl-]: +8.5 ± 0.5, 19.9 ± 0.5
- C=C[C@](Cl)(NC)[C@H](C)N[SiH3] → C=C/C(=[NH+]\C)C(C)N[SiH3].[Cl-]: +6.9 ± 0.7, 18.3 ± 0.7
- CO[C@]1(Cl)NCNC[C@H]1C → COC1=[NH+]CNCC1C.[Cl-]: -1.4 ± 0.7, 7.8 ± 0.7
- COCC(OCl)OON → COCC([O-])OCl.[NH2+]=O: -11.1 ± 0.6, 16.6 ± 2.1